Computed reactions, easiest found (gas phase, no zero-point energy; machine-learned potential)

Start: CC#CC(=S)/C(CC)=N\C

| product | barrier (kcal/mol) | reaction energy (kcal/mol) |
|---|---|---|
| C=N/C(CC)=C(/S)C#CC | 54.2 ± 2.1 | 0.5 ± 0.7 |

Start: C[C@@H]1C[Si@@](F)(Cl)C1=C=C=N

| product | barrier (kcal/mol) | reaction energy (kcal/mol) |
|---|---|---|
| C=CC[Si](F)(Cl)C#CC=N | 42.4 ± 0.7 | -11.6 ± 0.7 |
| C=CC[Si](F)(Cl)C=C=C=N | 56.8 ± 2.1 | 0.7 ± 0.7 |
| C[C@@H](C#CC#N)C[Si@@H](F)Cl | 58.0 ± 0.7 | -17.7 ± 0.7 |